Computed reactions, easiest found (gas phase, electronic energies; products apart; closed-shell steps only; from a machine-learned potential)

From C=C(C(=O)F)C(C)Br
* Br.C=CC(=C)C(=O)F, Ea = 52.9 ± 0.6 kcal/mol, ΔE 19.9 ± 0.6 kcal/mol
* CC(Br)C1=C(F)OC1, Ea = 62.7 ± 0.6 kcal/mol, ΔE 39.5 ± 0.6 kcal/mol
* C[C@H](Br)[C@@]1(F)CC1=O, Ea = 73.3 ± 0.6 kcal/mol, ΔE 42.7 ± 0.6 kcal/mol
* C[C@]1(C(=O)F)C[C@@H]1Br, Ea = 81.4 ± 2.1 kcal/mol, ΔE 6.9 ± 0.6 kcal/mol


From CC1(N=O)OCCCC1=S
* C/C(=N/O)OCCC=C=S, Ea = 48.6 ± 0.8 kcal/mol, ΔE 4.5 ± 0.7 kcal/mol
* C/C(N=O)=C(\S)CCC=O, Ea = 56.6 ± 0.7 kcal/mol, ΔE -3.4 ± 0.7 kcal/mol
* CC1(N=O)OCCC=C1S, Ea = 59.3 ± 0.7 kcal/mol, ΔE 1.1 ± 0.7 kcal/mol
* C/C(N=O)=C(/S)CCC=O, Ea = 59.5 ± 0.7 kcal/mol, ΔE -2.3 ± 0.7 kcal/mol
* C=C(N=O)C(=S)CCCO, Ea = 73.0 ± 0.7 kcal/mol, ΔE 16.2 ± 0.7 kcal/mol
* C=CCC(=S)C(C)(O)N=O, Ea = 80.4 ± 0.7 kcal/mol, ΔE 9.6 ± 0.7 kcal/mol


From C=C1OCCCC1Cl
* ClCC1=CCCCO1, Ea = 48.4 ± 2.1 kcal/mol, ΔE -2.7 ± 0.6 kcal/mol
* C=C1C=CCCO1.Cl, Ea = 53.0 ± 0.6 kcal/mol, ΔE 12.9 ± 0.6 kcal/mol
* C=CCC(Cl)C(C)=O, Ea = 60.9 ± 0.6 kcal/mol, ΔE -0.7 ± 0.6 kcal/mol
* C=CCC(Cl)C(=C)O, Ea = 76.9 ± 0.6 kcal/mol, ΔE 10.3 ± 0.6 kcal/mol
* O=C1CCCCC1Cl, Ea = 79.2 ± 2.1 kcal/mol, ΔE -21.1 ± 0.6 kcal/mol
* C=CC(Cl)CCC=O, Ea = 101.0 ± 0.6 kcal/mol, ΔE 4.5 ± 0.6 kcal/mol


From C=C(CCF)SCPC
* CP1CSC(CCF)C1, Ea = 52.5 ± 0.7 kcal/mol, ΔE -25.0 ± 0.6 kcal/mol
* C=C(S)CCF.C=PC, Ea = 57.5 ± 0.6 kcal/mol, ΔE 23.4 ± 0.6 kcal/mol
* C=CC(=C)SCPC.F, Ea = 62.8 ± 0.6 kcal/mol, ΔE 9.8 ± 0.6 kcal/mol


From CC(C)[C@H]1C=C[C@@H](N)S1
* CC(C)C(S)/C=C\C=N, Ea = 49.9 ± 0.7 kcal/mol, ΔE 16.9 ± 0.6 kcal/mol
* CC(C)C(=S)C/C=C/N, Ea = 51.9 ± 0.6 kcal/mol, ΔE 14.6 ± 0.6 kcal/mol
* CC(C)C(C=S)/C=C/N, Ea = 58.8 ± 0.6 kcal/mol, ΔE 19.5 ± 0.6 kcal/mol
* CC(C)/C=C/CC(N)=S, Ea = 63.7 ± 0.7 kcal/mol, ΔE 0.2 ± 0.6 kcal/mol
* CC(C)[C@@H]1SC=C[C@@H]1N, Ea = 71.0 ± 2.1 kcal/mol, ΔE 1.9 ± 0.6 kcal/mol
* CC(C)/C=C\C=C(\N)S, Ea = 77.9 ± 2.1 kcal/mol, ΔE 13.4 ± 0.7 kcal/mol
* CC(C)[C@H]1C[C@H]2N[C@H]2S1, Ea = 78.4 ± 0.7 kcal/mol, ΔE 15.7 ± 0.6 kcal/mol


From C#CC(C)(N)C(C)(F)F
* C#CC(C)(N)C(=C)F.F, Ea = 68.0 ± 0.6 kcal/mol, ΔE 25.7 ± 0.6 kcal/mol
* C=C(F)F.C=C=C(C)N, Ea = 68.7 ± 0.6 kcal/mol, ΔE 30.7 ± 0.6 kcal/mol
* C#CC(=C)C(C)(F)F.N, Ea = 76.2 ± 0.6 kcal/mol, ΔE 16.0 ± 0.6 kcal/mol
* C#C.CC(=N)C(C)(F)F, Ea = 79.0 ± 0.6 kcal/mol, ΔE 20.2 ± 0.6 kcal/mol
* CC12[NH2+][C-]1CCC2(F)F, Ea = 86.4 ± 0.6 kcal/mol, ΔE 31.7 ± 0.6 kcal/mol
* C=C1NC1(C)C(C)(F)F, Ea = 90.0 ± 0.6 kcal/mol, ΔE 3.9 ± 0.6 kcal/mol
* C#CC(C)=N.CC(F)F, Ea = 108.2 ± 0.6 kcal/mol, ΔE 18.7 ± 0.6 kcal/mol